Lowest calculated barriers found (gas phase, no zero-point energy; relative to separate molecules)

Start: CS.N#C/C=C\CN
- CSC(C=C=N)CN: activation energy 1.98 ± 0.03 eV, energy change 0.16 ± 0.02 eV
- CSC(CN)CC#N: activation energy 1.98 ± 0.02 eV, energy change -1.01 ± 0.02 eV
- CSC(=N)/C=C\CN: activation energy 2.24 ± 0.02 eV, energy change -0.34 ± 0.02 eV

Start: CS.N#C/C=C/OC(F)(F)F
- CSC(C#N)COC(F)(F)F: activation energy 2.02 ± 0.09 eV, energy change -0.87 ± 0.03 eV
- CSC(CC#N)OC(F)(F)F: activation energy 2.05 ± 0.03 eV, energy change -0.95 ± 0.03 eV

Start: C/C=C\C#N.CS
- CCC(C#N)SC: activation energy 2.08 ± 0.09 eV, energy change -0.85 ± 0.02 eV
- CSC(C)CC#N: activation energy 2.10 ± 0.02 eV, energy change -0.92 ± 0.02 eV
- C/C=C\C(=N)SC: activation energy 2.19 ± 0.02 eV, energy change -0.34 ± 0.02 eV

Start: CS.N#C/C=C\OC(F)(F)F
- CSC(=N)/C=C\OC(F)(F)F: activation energy 2.37 ± 0.03 eV, energy change -0.50 ± 0.03 eV
- N#CCC(CS)OC(F)(F)F: activation energy 3.73 ± 0.03 eV, energy change -1.16 ± 0.03 eV

Start: CC(=O)N/C=C\C#N.CS
- C[SH+]C(=N)/C=C\N=C(\C)[O-]: activation energy 2.05 ± 0.03 eV, energy change 1.70 ± 0.03 eV

Start: CS.N#C/C=C/[SiH3]
- CSC([SiH3])CC#N: activation energy 2.05 ± 0.02 eV, energy change -0.94 ± 0.02 eV

Start: CS.N#C/C=C\Br
- CSC(=N)/C=C\Br: activation energy 2.10 ± 0.02 eV, energy change -0.46 ± 0.02 eV
- CSC(Br)CC#N: activation energy 2.14 ± 0.02 eV, energy change -1.06 ± 0.02 eV
- CSC(C#N)CBr: activation energy 3.25 ± 0.02 eV, energy change -1.00 ± 0.02 eV
- N=C=CC(Br)CS: activation energy 3.74 ± 0.02 eV, energy change -0.11 ± 0.02 eV

Start: C#C/C=C/C#N.CS
- CSC=C=CCC#N: activation energy 1.55 ± 0.02 eV, energy change -1.03 ± 0.02 eV
- C#CC(C=C=N)SC: activation energy 2.00 ± 0.03 eV, energy change 0.26 ± 0.02 eV
- C#C/C=C/C(=N)SC: activation energy 2.07 ± 0.02 eV, energy change -0.52 ± 0.02 eV